Easiest calculated reactions found for C/C=C\Cl, by partner (gas phase, no zero-point energy; relative to separate molecules; ±0.5 kcal/mol)

| partner | products | barrier (kcal/mol) | reaction energy (kcal/mol) |
|---|---|---|---|
| hydrogen chloride | CC(Cl)CCl | 41.5 | -19.6 |
| methanethiol | CCC(Cl)SC | 47.3 | -23.6 |
| cyclopentadiene | C[C@H]1[C@@H](Cl)[C@H]2C=C[C@@H]1C2 | 20.0 | -27.6 |
| phosphaethene | C=CC(Cl)PC | 23.4 | -26.9 |
| methylenetrimethylphosphorane | C/C=C(\Cl)P(C)(C)(C)C | 23.2 | -0.8 |
| formonitrile oxide | C[C@H]1ON=C[C@H]1Cl | 14.7 | -45.2 |